Isomers, calculated energies in kcal/mol (gas phase, no zero-point energy; best shapes found; machine-learned potential, ±0.7 kcal/mol)

CCN1C=NN(C)C(=O)C1 < CCN1[C]NN(C)C(=O)C1 < CCN1C=C([O-])[N+](C)=NC1
0.0, 31.3, 40.7